Computed reactions and barriers (gas phase, no zero-point energy; relative to separate molecules; products apart, ions in contact; from a machine-learned potential)

C[N+](=[CH2:3])[O-:4].FC(F)(F)CN=[C:1]=[S:2] → CN1[CH2:3][S:2]/[C:1](=N/CC(F)(F)F)[O:4]1 ([3+2] cycloaddition): formed C1–O4, S2–C3; barrier 7.5 ± 0.8 kcal/mol   ΔE = -21.3 ± 0.9 kcal/mol

C[N+]([O-])=[CH2:2].FC(F)(F)C[N:1]=C=S → CN([O-])[CH2:2][N:1](C#[S+])CC(F)(F)F (addition): formed N1–C2; barrier 33.9 ± 2.2 kcal/mol   ΔE = +26.7 ± 2.2 kcal/mol

C=[N+:2](C)[O-:3].FC(F)(F)C[N:1]=C=S → C=[N:2]C.FC(F)(F)C[N:1](C#[S+])[O-:3] (substitution at oxygen): broken N2–O3; formed N1–O3; barrier 65.2 ± 0.8 kcal/mol   ΔE = +44.0 ± 0.9 kcal/mol

C[N+](=[CH2:3])[O-:4].FC(F)(F)[CH2:1][N:2]=C=S → CN([CH2:3][N:2]=C=S)[O:4][CH2:1]C(F)(F)F (two become one): broken C1–N2; formed C1–O4, N2–C3; barrier 67.9 ± 0.9 kcal/mol   ΔE = -14.6 ± 0.8 kcal/mol

---

FC(F)(F)c1ccc(C[N:1]=[C:2]=S)cc1.[PH3:3] → FC(F)(F)c1ccc(C[NH:1][C:2](=S)[PH2:3])cc1 (addition): broken P3–H4; formed N1–H4, C2–P3; barrier 52.1 ± 1.1 kcal/mol   ΔE = -16.3 ± 1.1 kcal/mol

FC(F)(F)c1ccc(CN=C=S)[cH:1][cH:2]1.[PH3:3] → FC(F)(F)C1=CC=C(CN=C=S)[CH:1]([PH2:3])[CH2:2]1 (addition): broken P3–H4; formed C1–P3, C2–H4; barrier 54.5 ± 2.3 kcal/mol   ΔE = +5.0 ± 1.1 kcal/mol

FC(F)(F)[c:2]1cc[c:1](CN=C=S)cc1.[PH3:3] → FC(F)(F)[C@H:2]1C=C[C@:1](CN=C=S)([PH2:3])C=C1 (addition): broken P3–H4; formed C1–P3, C2–H4; barrier 57.0 ± 1.1 kcal/mol   ΔE = +7.7 ± 1.1 kcal/mol

---

C[C:1](C)([NH:2]N)[CH:3](Cl)N=[S:4] → C[C:1](C)=[N:2]N.Cl/[CH:3]=N/[SH:4] (fragmentation): broken C1–C3, N2–H5; formed S4–H5; barrier 15.2 ± 2.1 kcal/mol   ΔE = -3.0 ± 2.1 kcal/mol

C[C:1](C)(NN)[CH:2](Cl)N=S → C[C:1](C)=[NH+]N.[S-]/N=[CH:2]/Cl (dissociation): broken C1–C2; barrier 24.5 ± 2.1 kcal/mol   ΔE = +9.6 ± 2.1 kcal/mol

CC(C)(NN)[CH:1](Cl)N=[S:2] → CC(C)(NN)/[C:1](Cl)=N\[SH:2] ([1,3] hydrogen shift): broken C1–H3; formed S2–H3; barrier 51.4 ± 2.1 kcal/mol   ΔE = -15.3 ± 2.1 kcal/mol

---

C[BH-:2](C)O/C=C1/[NH+]=CC=[CH:1]1 → C[B:2](C)O/C=C1/NC=C[CH2:1]1 ([1,5] hydrogen shift): broken B2–H3; formed C1–H3; barrier 25.1 ± 0.8 kcal/mol   ΔE = -16.4 ± 0.7 kcal/mol